Isomers, calculated energies in eV (electronic energies, gas phase; best shapes found; ±0.02 eV)

CC(C)/C=C/CC(F)C=N  0.00
CC(C)/C=C\CC(F)C=N  0.04
C=CC(N/C=C\F)C(C)C  0.43
CC(C)[C@@H]1[C@H](C)N1/C=C\F  0.88
CC(C)[C@@H]1C=C[C@H](F)[CH-][NH2+]1  1.78

---

FCc1[nH]ccc1F  0.00
FCC1=C(F)CC=N1  0.70
C=C1NC(CF)=C1F  2.20
C=C(F)[CH-][N+]#CCF  2.52
F/C=C1/N[C@@H]2C[C@]12F  2.62
FCC1=N[C@@H]2C[C@]12F  2.73